Addition: 4 computed examples (electronic energies, gas phase; relative to separate molecules; closed-shell steps only; machine-learned potential, ±0.03 eV)

reaction energy, barrier in eV
- C=C1C=CNO1.C=NC(N)(F)Cl → C=C1ON=C[C@@H]1CN[C@@](N)(F)Cl: -1.43, 0.75
- CCC#CO.N=C(Cl)C=O → CC/C(=C\O)C(=O)C(=N)Cl: -2.41, 1.90
- C/C(N)=C(/S)Br.C1NCSO1 → C[C@](N)([C@@H]1NCSO1)[C@@H](S)Br: -0.96, 2.99
- N/C=C/ON.NN1C(F)=C1F → NO/C=C/[NH2+]C1(F)[C-](F)N1N: -0.62, 0.12